Computed reactions, easiest found (gas phase, no zero-point energy; relative to separate molecules; products apart, ions in contact; closed-shell steps only; from a machine-learned potential)

reaction, barrier, reaction energy (kcal/mol)
O=C1CCC(c2ccco2)N1 -> O=C1CC/C(=C2/C=CCO2)N1 | 82.9 ± 0.8 | 13.4 ± 0.8
O=C1CCC(c2ccco2)N1 -> N=C(CCC=O)c1ccco1 | 86.4 ± 0.8 | 24.5 ± 0.8
O=C1CCC(c2ccco2)N1 -> O=C1CCC=N1.c1ccoc1 | 88.8 ± 0.8 | 31.9 ± 0.8
O=C1CCC(c2ccco2)N1 -> CCC(N=C=O)c1ccco1 | 103.0 ± 0.8 | 12.3 ± 0.8
O=C1CCC(c2ccco2)N1 -> CCC(=O)/N=C\c1ccco1 | 111.0 ± 0.8 | 21.4 ± 0.8
O=C1CCC(c2ccco2)N1 -> CCC(=O)/N=C/c1ccco1 | 112.6 ± 0.8 | 20.2 ± 0.8
C/C(Br)=C(\F)SO -> CC(O)(Br)C(F)=S | 57.0 ± 0.5 | -23.2 ± 0.5
C/C(Br)=C(\F)SO -> C=C(Br)C(F)=S.O | 62.2 ± 0.5 | -3.9 ± 0.5
C/C(Br)=C(\F)SO -> C[C@]1(Br)S[C@]1(O)F | 62.8 ± 2.1 | -17.2 ± 0.5
C/C(Br)=C(\F)SO -> CC(Br)C(F)=S=O | 71.4 ± 2.1 | -1.2 ± 0.5
C/C(Br)=C(\F)SO -> Br.CC1=C(F)SO1 | 71.9 ± 0.5 | 29.4 ± 0.5
C=C(C)/C(C)=C(/N)C(C)OC -> C/C=C(N)\C(C)=C(\C)COC | 63.3 ± 0.8 | 3.8 ± 0.8
C=C(C)/C(C)=C(/N)C(C)OC -> CO[C@H]1CCC(C)=C(C)[C@H]1N | 91.0 ± 2.1 | -14.8 ± 0.8
Cc1ccc(C2CCC(=O)N2)cc1 -> Cc1ccc(C2CCC(O)=N2)cc1 | 53.7 ± 0.9 | 12.3 ± 0.9
C=C=C(C)PC.CB1CNN1 -> CP/C(C)=C1/CB(C)CNN1 | 53.0 ± 0.8 | -29.5 ± 0.8
CC/C(OC)=C(/C)C(C)(C)O -> CC[C@H](OC)[C@@]1(C)OC1(C)C | 69.2 ± 0.5 | 2.5 ± 0.4
CC/C(OC)=C(/C)C(C)(C)O -> C.CC/C(OC)=C(/C)C(C)=O | 82.8 ± 0.5 | -0.3 ± 0.4
CC/C(OC)=C(/C)C(C)(C)O -> COC1(C(C)C(C)(C)O)CC1 | 84.0 ± 2.1 | 6.4 ± 0.4
BOc1oc(NC)cc1N -> [BH3-]OC1=[O+]C(NC)=CC1=N | 55.2 ± 0.7 | 25.0 ± 0.7
BOc1oc(NC)cc1N -> CN[C@H]1C=C(N)[C@]2(BO2)O1 | 73.9 ± 0.7 | 10.2 ± 0.7
BOc1oc(NC)cc1N -> BO/C(O)=C(\N)C=C=NC | 77.5 ± 0.7 | 21.6 ± 0.7
BOc1oc(NC)cc1N -> BOC1=C([NH-])C/C(=[NH+]/C)O1 | 86.7 ± 0.7 | 42.6 ± 0.7
BOc1oc(NC)cc1N -> BOC1=C([NH-])C/C(=[NH+]\C)O1 | 87.6 ± 0.7 | 44.2 ± 0.7
BSC1(C)CS1.C[C@H]1C(=N)[C@@H]1S -> BS/C(C)=C/[S-].C[C@H]1C(=[NH2+])[C@@H]1S | 42.4 ± 2.2 | 21.6 ± 0.8
C=CC1(N)OS1.FC1=C(N2OO2)C=CO1 -> N[C@]1([C@H]2CO2)OS1.O=Nc1ccoc1F | 13.8 ± 1.1 | -73.5 ± 1.1
C=CC1(N)OS1.FC1=C(N2OO2)C=CO1 -> C=C([C@H]1C=C(N2OO2)[C@H](F)O1)[C@]1(N)OS1 | 53.0 ± 1.1 | -16.5 ± 1.1
C#C[C@]12C[C@H]1[C@@]2(O)P -> C=C=C1CC1C(=O)P | 37.8 ± 0.6 | -20.6 ± 0.6
C#C[C@]12C[C@H]1[C@@]2(O)P -> C#CC1(C(=O)P)CC1 | 68.8 ± 0.6 | -31.4 ± 0.6
CC(C)(C)C1CCC(=O)N1 -> CC(C)(C)C1CCC(O)=N1 | 51.1 ± 0.7 | 11.3 ± 0.7
CC(C)(C)C1CCC(=O)N1 -> CC(C)(C)C(N)CC=C=O | 82.9 ± 0.7 | 38.0 ± 0.7
CC(C)(C)C1CCC(=O)N1 -> CC(C)(C)C(=N)CCC=O | 88.0 ± 0.7 | 28.0 ± 0.7
CC(C)(C)C1CCC(=O)N1 -> CCC(N=C=O)C(C)(C)C | 101.4 ± 0.7 | 11.7 ± 0.7
CC(C)(C)C1CCC(=O)N1 -> CC(C)C.O=C1CCC=N1 | 102.5 ± 0.7 | 30.1 ± 0.7
CC(C)(C)C1CCC(=O)N1 -> C.CC1(C)[C@H]2C[C@@H]1C(=O)N2 | 105.3 ± 2.1 | 42.0 ± 0.7
CC(C)(C)C1CCC(=O)N1 -> CCC(=O)/N=C\C(C)(C)C | 111.4 ± 0.7 | 24.2 ± 0.7
C=C1NC(O)C=C1OC -> C=C(N)/C(=C\C=O)OC | 45.2 ± 0.6 | 8.1 ± 0.6
C=C1NC(O)C=C1OC -> C=C1N=CC=C1OC.O | 49.8 ± 0.6 | 15.5 ± 0.6
C=C1NC(O)C=C1OC -> CO/C(=C/C=O)C(C)=N | 60.0 ± 0.6 | 4.7 ± 0.6
C=C1NC(O)C=C1OC -> C=C1N[C@H]2C[C@]1(OC)O2 | 67.6 ± 0.7 | 26.3 ± 0.6
C=C1NC(O)C=C1OC -> COC1=CC(O)N=C1C | 72.5 ± 0.6 | -2.9 ± 0.6
C=C1NC(O)C=C1OC -> COc1cc(O)[nH]c1C | 73.3 ± 0.7 | -7.8 ± 0.6
C=C1NC(O)C=C1OC -> C=C(NC=O)C(=C)OC | 80.5 ± 0.6 | 2.4 ± 0.6